Lowest calculated barriers found (gas phase, electronic energies; products apart)

reaction, barrier, reaction energy (kcal/mol)
NSC=C=S>>N=[S+]/C=C/[S-],44.3 ± 2.0,8.8 ± 0.4
NSC=C=S>>N.S=C=C=S,47.1 ± 0.5,17.5 ± 2.1
NSC=C=S>>C#CS.N=S,51.8 ± 0.4,54.6 ± 2.0
NSC=C=S>>C=C=S.N=S,64.8 ± 0.3,38.9 ± 2.0